Lowest calculated barriers found (gas phase, electronic energies; reactants and products apart; from a machine-learned potential, ±3 kJ/mol)

**O=C(Cl)CCCO.O=CO**

| product | barrier (kJ/mol) | reaction energy (kJ/mol) |
|---|---|---|
| O=COC(O)(Cl)CCCO | 69 | -3 |
| Cl.O=COC(=O)CCCO | 143 | 16 |
| O.O=COCCCC(=O)Cl | 180 | -10 |

**C=C1CSC1.CC(O)(F)CP**

| product | barrier (kJ/mol) | reaction energy (kJ/mol) |
|---|---|---|
| CC(O)(F)CPC1(C)CSC1 | 191 | -118 |
| CC(O)(F)CPCC1CSC1 | 193 | -116 |
| CC(F)(CP)OCC1CSC1 | 234 | -60 |
| CC1([C@H](P)[C@](C)(O)F)CSC1 | 345 | -91 |
| CC1(CC(O)(F)CP)CSC1 | 386 | -96 |

**CC(=O)O.N#CCCC(=O)Cl**

| product | barrier (kJ/mol) | reaction energy (kJ/mol) |
|---|---|---|
| CC(=O)OC(O)(Cl)CCC#N | 58 | -16 |
| C=C(O)OC(O)(Cl)CCC#N | 182 | 104 |
| CC(O)(O)C(CC#N)C(=O)Cl | 259 | 17 |